Easiest computed reactions found for CC(C)CS, by partner (gas phase, no zero-point energy; reactants and products apart; machine-learned potential, ±0.02 eV)

borane: BCC(C)CS.[H][H], barrier 0.77 eV, ΔE 0.12 eV
phosphaethene: CPSCC(C)C, barrier 1.34 eV, ΔE -1.73 eV
1,3-butadiene: C/C=C\CSCC(C)C, barrier 1.49 eV, ΔE -0.87 eV
vinyl alcohol: CC(C)CSC(C)O, barrier 1.76 eV, ΔE -0.97 eV
acetic acid: CC(=O)SCC(C)C.O, barrier 2.04 eV, ΔE 0.06 eV
silane: CC(C)CS[SiH3].[H][H], barrier 2.16 eV, ΔE -0.39 eV